Computed reactions, easiest found (electronic energies, gas phase; relative to separate molecules; closed-shell steps only)

FC1=CC(F)P1.PC1=CCO1

| product | barrier (kJ/mol) | reaction energy (kJ/mol) |
|---|---|---|
| FC1=P[C@H](F)[C@H]1[C@@H]1CO[C@H]1P | 103 ± 3 | -132 ± 3 |
| F[C@H]1P[C@H](F)C1[C@H]1COC1=P | 125 ± 3 | -144 ± 3 |

---

C1CCSNC1.C=C(Br)C#N

| product | barrier (kJ/mol) | reaction energy (kJ/mol) |
|---|---|---|
| N=C=C(Br)CC1CCNSC1 | 335 ± 9 | 0 ± 3 |
| N#C[C@H](Br)C[C@H]1CCSNC1 | 344 ± 3 | -96 ± 3 |
| N=C=C(Br)CC1CCSNC1 | 345 ± 9 | 1 ± 3 |